Calculated reaction path (gas phase, electronic energies; ±0.5 kcal/mol)

C=C(O)C(=C)NOC → C=C(O)C(C)=N.C=O (loss of formaldehyde)

Reactant (Å):
C 1.70 -1.34 0.37
C 0.52 -1.29 -0.25
O 0.21 -2.02 -1.36
C -0.61 -0.45 0.19
C -1.84 -0.59 -0.31
N -0.35 0.43 1.27
O 0.63 1.43 0.98
C 0.23 2.24 -0.12
H 1.88 -0.73 1.25
H 2.49 -1.98 0.01
H 0.97 -2.57 -1.57
H -2.06 -1.37 -1.02
H -2.64 0.05 0.01
H -1.20 0.92 1.52
H 0.16 1.66 -1.04
H 1.00 3.00 -0.21
H -0.73 2.72 0.08

Transition state (Å), 28.9 kcal/mol above it:
C 1.82 -1.48 0.61
C 0.69 -1.34 -0.09
O 0.45 -1.93 -1.30
C -0.46 -0.53 0.37
C -1.48 -0.20 -0.52
N -0.33 0.09 1.54
O 0.32 1.86 0.94
C -0.18 2.22 -0.23
H 1.91 -0.97 1.55
H 2.63 -2.08 0.24
H 1.22 -2.43 -1.55
H -1.53 -0.64 -1.50
H -2.36 0.30 -0.13
H -1.19 0.57 1.78
H -0.75 1.28 -0.72
H 0.58 2.40 -1.00
H -0.96 2.99 -0.20

Product (Å), at -33.2 kcal/mol:
C 1.86 -1.99 0.08
C 0.74 -1.51 -0.48
O 0.27 -1.91 -1.70
C -0.14 -0.51 0.16
C -1.54 -0.39 -0.38
N 0.32 0.17 1.14
O -1.21 2.91 0.90
C -0.13 3.37 0.63
H 2.15 -1.61 1.05
H 2.47 -2.73 -0.41
H 0.89 -2.54 -2.08
H -2.06 -1.34 -0.28
H -2.08 0.39 0.15
H -0.40 0.80 1.49
H -1.52 -0.15 -1.45
H 0.80 2.82 0.85
H -0.03 4.35 0.14

Changing bonds at start, saddle and product (Å; atoms numbered as listed): N6-O7 1.42, 1.97, 3.15; C8-H15 1.09, 1.20, 4.32; C5-H15 3.10, 1.66, 1.09


C=C(CC)POC → CC/C(C)=P\OC ([1,3] hydrogen shift)

Reactant (Å):
C -0.97 -1.21 -1.98
C -0.38 -0.56 -0.97
C 1.11 -0.34 -0.92
C 1.51 1.13 -0.98
P -1.37 0.25 0.32
O -0.69 -0.47 1.64
C -0.70 0.29 2.85
H -2.04 -1.38 -1.99
H -0.39 -1.58 -2.81
H 1.49 -0.78 0.01
H 1.57 -0.88 -1.75
H 1.09 1.69 -0.14
H 2.59 1.24 -0.94
H 1.15 1.60 -1.89
H -2.51 -0.57 0.14
H 0.03 -0.16 3.51
H -1.69 0.25 3.32
H -0.45 1.33 2.66

Transition state (Å), 47.4 kcal/mol above it:
C -1.15 -1.13 -1.72
C -0.19 -0.64 -0.79
C 1.29 -0.53 -1.00
C 1.81 0.91 -0.98
P -1.21 0.14 0.34
O -0.68 -0.22 1.85
C -1.10 0.63 2.91
H -1.72 -2.01 -1.48
H -0.99 -0.98 -2.79
H 1.79 -1.10 -0.22
H 1.55 -1.01 -1.95
H 1.58 1.39 -0.03
H 2.89 0.94 -1.12
H 1.34 1.50 -1.77
H -2.22 -0.56 -0.74
H -0.59 0.30 3.81
H -2.18 0.55 3.06
H -0.85 1.67 2.71

Product (Å), at -8.1 kcal/mol:
C -1.27 -0.59 -1.90
C -0.53 -0.41 -0.60
C 0.95 -0.68 -0.60
C 1.73 0.44 -1.29
P -1.43 0.08 0.71
O -0.33 0.16 1.92
C -0.81 0.65 3.17
H -1.17 -1.61 -2.26
H -0.86 0.08 -2.66
H 1.31 -0.79 0.42
H 1.13 -1.62 -1.13
H 1.60 1.38 -0.76
H 2.79 0.20 -1.32
H 1.39 0.59 -2.32
H -2.33 -0.37 -1.80
H -0.12 0.31 3.94
H -1.81 0.27 3.39
H -0.84 1.74 3.16

Changing bonds at start, saddle and product (Å; atoms numbered as listed): P5-H15 1.42, 1.63, 2.70; C1-H15 2.69, 1.56, 1.09